Calculated reactions (gas phase, no zero-point energy; closed-shell steps only)

reaction, barrier (kcal/mol)
CC/C(F)=C(/P)CC>>CC[C@@H]1P[C@@]1(F)CC  52 ± 2
CC/C(F)=C(/P)CC>>C.C=C(P)/C(F)=C/C  83 ± 1
C[C@@H]1COC(=N)C[C@@H]1CO>>C=C(C)C(CO)CC(N)=O  66 ± 1
C[C@@H]1COC(=N)C[C@@H]1CO>>C[C@H](CO)[C@H](C)COC#N  104 ± 1
O/C=C1/C=CC=[O+]1>>O=Cc1ccc[oH+]1  38 ± 1
O/C=C1/C=CC=[O+]1>>O=CC=C=CC=[OH+]  93 ± 1
C=CC([SiH3])C(=C)C>>C=CC1[SiH2]C1(C)C  55 ± 1
C=CC([SiH3])C(=C)C>>CC1=CC([SiH3])CC1  66 ± 2
C=CC([SiH3])C(=C)C>>C=C1CCCC1[SiH3]  69 ± 2
C=CC([SiH3])C(=C)C>>C#C.CC(C)=C[SiH3]  70 ± 1
C=CCC(C)(O)C(=C)O>>C=CCC/C(O)=C(/C)O  36 ± 1
C=CCC(C)(O)C(=C)O>>C=C1O[C@@H](C)C[C@@]1(C)O  53 ± 1
C=CCC(C)(O)C(=C)O>>C=C(O)C(=C)O.C=CC  58 ± 1
C=CCC(C)(O)C(=C)O>>C=C(O)C(C)=O.C=CC  80 ± 1
C=CCC(C)(O)C(=C)O>>CC1(O)CCCCC1=O  94 ± 1
CCC(N)(N)C1C/C1=C\Cl>>CCC(=N)C1C/C1=C\Cl.N  60 ± 1
CCC(N)(N)C1C/C1=C\Cl>>CCC(=N)N.ClCC1=CC1  60 ± 1
CCC(N)(N)C1C/C1=C\Cl>>CCC(=N)N.ClC=C1CC1  67 ± 1
CCC(N)(N)C1C/C1=C\Cl>>CC[C@@]1(N)N[C@@]2(CCl)C[C@H]21  70 ± 1
CCC(N)(N)C1C/C1=C\Cl>>CCC(N)(N)CCC#CCl  84 ± 2